Calculated start, saddle point and product (gas phase, electronic energies; machine-learned potential, ±0.03 eV)

C=C[C@](N)(C(C)=C=S)[C@H](C)F → CC#CSC/C=C(\N)C(C)F ([3,3] sigmatropic shift)

Start (Å)
C -1.43 -1.43 -1.89
C -0.76 -1.17 -0.77
C -0.13 0.15 -0.41
N -0.15 1.15 -1.48
C 1.33 -0.06 -0.01
C 2.12 1.11 0.54
C 1.92 -1.22 -0.19
S 2.64 -2.59 -0.38
C -0.87 0.79 0.77
C -0.99 -0.07 2.01
F -2.16 1.10 0.34
H -1.57 -0.68 -2.66
H -1.86 -2.41 -2.07
H -0.65 -1.96 -0.03
H 0.25 0.76 -2.32
H -1.10 1.42 -1.67
H 1.84 1.33 1.57
H 3.19 0.90 0.51
H 1.92 1.99 -0.07
H -0.39 1.74 0.99
H -1.58 -0.95 1.81
H 0.00 -0.38 2.35
H -1.47 0.50 2.80

Saddle point (Å), 1.42 eV above the start
C -0.48 -1.98 -1.81
C -0.74 -1.26 -0.69
C -0.50 0.12 -0.55
N -0.29 0.94 -1.64
C 1.63 -0.03 0.23
C 1.98 1.20 0.97
C 2.03 -0.99 -0.47
S 2.09 -2.24 -1.47
C -1.06 0.87 0.64
C -1.26 0.07 1.90
F -2.30 1.39 0.24
H -0.29 -1.51 -2.77
H -0.66 -3.04 -1.83
H -0.95 -1.80 0.22
H -0.23 0.51 -2.54
H -0.76 1.83 -1.62
H 1.50 1.26 1.95
H 3.05 1.22 1.12
H 1.70 2.09 0.40
H -0.44 1.75 0.82
H -2.02 -0.69 1.75
H -0.33 -0.40 2.20
H -1.59 0.74 2.69

Product (Å), 0.25 eV from the start
C 0.13 -1.93 -1.45
C -0.66 -1.28 -0.37
C -0.91 0.03 -0.28
N -0.43 1.02 -1.13
C 2.74 0.27 -0.17
C 3.11 1.62 0.22
C 2.39 -0.85 -0.49
S 1.84 -2.37 -0.94
C -1.70 0.62 0.86
C -2.40 -0.34 1.77
F -2.67 1.47 0.29
H 0.20 -1.32 -2.35
H -0.30 -2.89 -1.73
H -1.01 -1.93 0.42
H 0.04 0.69 -1.96
H -1.11 1.73 -1.35
H 3.22 1.71 1.30
H 4.05 1.92 -0.25
H 2.33 2.31 -0.10
H -1.04 1.28 1.43
H -3.05 -1.01 1.21
H -1.68 -0.93 2.34
H -3.01 0.22 2.48

Bond lengths, start to saddle to product (Å; atoms in order): C3–C5 1.53, 2.28, 3.66; C1–S8 4.49, 2.61, 1.83


CS[C@H](C)[C@@H](F)C1CCC1 → CS/C(C)=C\C1CCC1.F (loss of hydrogen fluoride)

Start (Å)
C -2.93 0.08 0.96
S -1.70 1.39 1.08
C -0.75 1.17 -0.45
C -1.56 1.49 -1.70
C -0.10 -0.21 -0.55
F 0.68 -0.20 -1.72
C 0.78 -0.59 0.61
C 1.63 -1.87 0.36
C 2.88 -0.98 0.17
C 2.10 0.22 0.74
H -3.51 0.16 0.04
H -2.47 -0.91 1.03
H -3.59 0.22 1.81
H 0.05 1.90 -0.34
H -2.39 0.79 -1.82
H -0.94 1.43 -2.58
H -1.98 2.50 -1.62
H -0.87 -0.97 -0.71
H 0.17 -0.61 1.51
H 1.33 -2.48 -0.48
H 1.69 -2.50 1.25
H 3.13 -0.85 -0.88
H 3.77 -1.28 0.71
H 2.15 1.14 0.16
H 2.34 0.44 1.77

Saddle point (Å), 2.59 eV above the start
C -2.60 0.80 1.40
S -1.15 1.70 0.83
C -0.87 0.87 -0.72
C -1.90 1.08 -1.81
C -0.12 -0.33 -0.73
F 1.36 0.60 -1.71
C 0.63 -0.89 0.42
C 1.71 -1.93 0.07
C 2.80 -0.91 0.45
C 1.72 -0.00 1.08
H -3.44 0.93 0.72
H -2.39 -0.26 1.53
H -2.87 1.23 2.37
H 0.27 1.20 -1.22
H -2.86 0.62 -1.54
H -1.56 0.63 -2.75
H -2.07 2.14 -1.97
H -0.22 -0.97 -1.60
H -0.14 -1.24 1.11
H 1.72 -2.27 -0.97
H 1.68 -2.79 0.73
H 3.25 -0.44 -0.42
H 3.58 -1.26 1.12
H 1.73 1.04 0.78
H 1.67 -0.06 2.17

Product (Å), 0.30 eV from the start
C -3.28 1.22 0.99
S -1.52 0.91 1.16
C -1.09 0.19 -0.39
C -1.92 0.53 -1.59
C 0.01 -0.58 -0.46
F 1.05 2.04 -1.73
C 0.86 -0.97 0.70
C 1.93 -2.03 0.34
C 2.95 -0.89 0.15
C 2.03 0.01 1.00
H -3.49 1.93 0.19
H -3.83 0.29 0.83
H -3.59 1.65 1.94
H 0.63 1.37 -1.25
H -2.94 0.14 -1.50
H -1.47 0.09 -2.48
H -1.99 1.61 -1.74
H 0.29 -0.95 -1.44
H 0.22 -1.19 1.56
H 1.72 -2.68 -0.51
H 2.18 -2.65 1.21
H 2.99 -0.55 -0.88
H 3.97 -1.05 0.50
H 1.91 1.05 0.70
H 2.30 -0.02 2.06

Bond lengths, start to saddle to product (Å; atoms in order): C3–H14 1.09, 1.28, 2.26; C5–F6 1.41, 2.00, 3.09; F6–H14 2.59, 1.34, 0.93